Calculated reactions, lowest barriers found (gas phase, no zero-point energy; products apart; ±0.5 kcal/mol)

From C[C@@H]1C=C=CO[C@H]1C

| product | barrier (kcal/mol) | reaction energy (kcal/mol) | kind |
|---|---|---|---|
| C#C/C=C\C.CC=O | 36 | -2 | retro-[4+2] cycloaddition |
| C#CC=O.C/C=C/C | 36 | 6 | retro-[4+2] cycloaddition |
| C=C=CC(C)C(C)=O | 59 | -30 |  |
| C[C@@H]1OC=C2C[C@@]21C | 63 | 3 |  |
| C=CC(C)/C=C\C=O | 81 | -34 |  |